Isomers, calculated energies in eV (gas phase, no zero-point energy; best shapes found; from a machine-learned potential, ±0.03 eV)

CC(=S)C(=O)/C(C=O)=N/N  0.00
N/N=C1/C(=O)C(=S)CC1O  0.04
C=C(S)C(=O)/C(C=O)=N/N  0.07
C=C(S)C(=O)/C(=C/O)N=N  0.46
C=C1SN(N)C(C=O)C1=O  0.68

C/N=C(\SC)C(O)S  0.00
CNC(O)(C=S)SC  0.19
CN[C@]1(SC)O[C@H]1S  0.85